Computed reactions, easiest found (gas phase, electronic energies; reactants and products apart; ±0.6 kcal/mol)

reactant: C#[N+][O-].C=C=CBr
product: Br/C=C1\CC=NO1
barrier: 13 kcal/mol
reaction energy: -61 kcal/mol

reactant: C#[N+][O-].C=C=CBr
product: Br/C=C1\C=NOC1
barrier: 13 kcal/mol
reaction energy: -59 kcal/mol

reactant: C#[N+][O-].C=C=CBr
product: C=C1ON=CC1Br
barrier: 16 kcal/mol
reaction energy: -61 kcal/mol

reactant: C#[N+][O-].C=C=CBr
product: C#CCO/N=C\Br
barrier: 36 kcal/mol
reaction energy: -23 kcal/mol

reactant: C#[N+][O-].C=C=CBr
product: C#CC(Br)[N+](=C)[O-]
barrier: 43 kcal/mol
reaction energy: -13 kcal/mol

reactant: C#[N+][O-].C=C=CBr
product: C=C=CBr.[C-]#[N+]O
barrier: 71 kcal/mol
reaction energy: +15 kcal/mol


reactant: C#[N+][O-].C=C=CCCO
product: OCC/C=C1\CC=NO1
barrier: 15 kcal/mol
reaction energy: -59 kcal/mol

reactant: C#[N+][O-].C=C=CCCO
product: C=C=CCCO/C=N\O
barrier: 26 kcal/mol
reaction energy: -27 kcal/mol


reactant: C#[N+][O-].C=C=CC#CC
product: C=C=Cc1cnoc1C
barrier: 14 kcal/mol
reaction energy: -81 kcal/mol

reactant: C#[N+][O-].C=C=CC#CC
product: C=C1ON=CC1C#CC
barrier: 16 kcal/mol
reaction energy: -57 kcal/mol

reactant: C#[N+][O-].C=C=CC#CC
product: C=C=Cc1oncc1C
barrier: 16 kcal/mol
reaction energy: -79 kcal/mol


reactant: C#[N+][O-].C=C=CS(C)=O
product: C=C1ON=CC1S(C)=O
barrier: 11 kcal/mol
reaction energy: -60 kcal/mol

reactant: C#[N+][O-].C=C=CS(C)=O
product: CS(=O)/C=C1/C=NOC1
barrier: 13 kcal/mol
reaction energy: -60 kcal/mol

reactant: C#[N+][O-].C=C=CS(C)=O
product: [CH2-]C#C[S+](C)O/C=N\O
barrier: 18 kcal/mol
reaction energy: +1 kcal/mol


reactant: C=C=CCC#N.c1ccoc1
product: N#CC/C=C1\C[C@H]2C=C[C@@H]1O2
barrier: 22 kcal/mol
reaction energy: -25 kcal/mol

reactant: C=C=CCC#N.c1ccoc1
product: C=C=C(CC#N)C1C=CCO1
barrier: 53 kcal/mol
reaction energy: -6 kcal/mol


reactant: C=C=CC(F)(F)F.c1ccoc1
product: FC(F)(F)/C=C1\C[C@H]2C=C[C@@H]1O2
barrier: 21 kcal/mol
reaction energy: -25 kcal/mol

reactant: C=C=CC(F)(F)F.c1ccoc1
product: FC(F)(F)C#CCC1CC=CO1
barrier: 40 kcal/mol
reaction energy: -3 kcal/mol

reactant: C=C=CC(F)(F)F.c1ccoc1
product: C#C[C@H]([C@H]1C=COC1)C(F)(F)F
barrier: 45 kcal/mol
reaction energy: -5 kcal/mol